Calculated start, saddle point and product (electronic energies, gas phase; ±0.7 kcal/mol)

O=N/C(CCl)=C(/Cl)NCO → OCNC1(Cl)ON=C1CCl (ring closure (ring of 4))

Reactant (Å):
O 0.489 -2.454 0.452
N 0.637 -1.687 1.435
C 0.296 -0.366 1.298
C 0.527 0.453 2.513
Cl 2.033 1.437 2.403
C -0.195 0.162 0.109
Cl -0.583 1.842 0.022
N -0.383 -0.561 -0.980
C -0.848 -0.063 -2.261
O 0.156 0.569 -3.000
H -0.274 1.159 2.707
H 0.654 -0.213 3.359
H -0.076 -1.537 -0.821
H -1.700 0.592 -2.091
H -1.162 -0.926 -2.837
H 0.334 1.428 -2.608

Transition state (Å), 30 kcal/mol above it:
O -1.371 -2.104 0.790
N -0.525 -1.728 1.694
C -0.126 -0.495 1.464
C 0.661 0.320 2.398
Cl 2.278 0.782 1.699
C -0.545 -0.012 0.152
Cl -1.605 1.342 0.035
N 0.064 -0.375 -0.942
C -0.277 -0.002 -2.313
O 0.593 0.963 -2.812
H 0.193 1.268 2.649
H 0.854 -0.255 3.297
H 0.762 -1.095 -0.802
H -1.316 0.316 -2.319
H -0.158 -0.888 -2.927
H 0.424 1.797 -2.367

Product (Å), at 7 kcal/mol:
O -1.345 -1.421 0.352
N -0.686 -1.557 1.627
C -0.074 -0.428 1.527
C 0.851 0.210 2.475
Cl 2.503 0.260 1.783
C -0.653 -0.122 0.182
Cl -1.884 1.160 0.203
N 0.210 0.014 -0.895
C -0.330 -0.119 -2.236
O 0.210 0.840 -3.103
H 0.564 1.237 2.678
H 0.890 -0.362 3.397
H 1.091 -0.455 -0.745
H -1.416 -0.039 -2.165
H -0.078 -1.084 -2.669
H 0.048 1.704 -2.716

Changing bonds at start, saddle and product (Å; atoms numbered as listed): O1–C6 2.72, 2.34, 1.48


C=COC(=O)ONS → C=COC(=O)O.N=S

Reactant (Å):
C -1.803 -2.279 -0.846
C -1.009 -1.221 -0.872
O -0.639 -0.627 0.327
C 0.114 0.468 0.239
O 0.522 0.995 -0.761
O 0.325 0.896 1.494
N 1.177 2.061 1.545
S 2.824 1.661 1.404
H -2.172 -2.686 0.082
H -2.085 -2.744 -1.776
H -0.600 -0.753 -1.753
H 0.900 2.616 0.740
H 2.881 1.326 0.102

Transition state (Å), 24 kcal/mol above it:
C -1.576 -2.373 -1.017
C -0.882 -1.251 -0.877
O -0.849 -0.622 0.349
C -0.037 0.457 0.495
O 0.655 0.849 -0.481
O -0.073 0.957 1.645
N 1.497 2.514 1.649
S 2.768 1.750 1.135
H -2.110 -2.812 -0.188
H -1.609 -2.852 -1.980
H -0.326 -0.762 -1.659
H 0.811 2.591 0.895
H 2.162 1.266 -0.043

Product (Å), at -13 kcal/mol:
C -1.862 -2.129 -1.420
C -0.895 -1.276 -1.123
O -0.987 -0.557 0.059
C -0.015 0.272 0.443
O 1.013 0.327 -0.397
O -0.109 0.890 1.471
N 2.034 2.703 2.356
S 2.954 2.422 1.122
H -2.704 -2.273 -0.761
H -1.805 -2.690 -2.338
H -0.027 -1.079 -1.728
H 1.173 2.144 2.253
H 1.663 0.957 -0.015

Bond lengths, start to saddle to product (Å; atoms in order): O6–N7 1.44, 2.21, 2.94; S8–H13 1.35, 1.41, 2.26; O5–H13 2.53, 1.62, 0.98


N[C@H]1[C@@H]2[C@@H](Cl)[C@@H](Cl)[C@H]12 → N=C[C@@H]1C[C@@H](Cl)[C@H]1Cl

Reactant (Å):
N 1.833 -1.484 -0.287
C 0.558 -0.841 -0.415
C 0.030 -0.270 0.866
C -1.372 0.266 0.615
Cl -2.100 1.041 2.020
C -0.788 1.214 -0.486
Cl -0.899 2.945 -0.169
C 0.597 0.644 -0.212
H 2.333 -1.474 -1.164
H 1.723 -2.448 -0.004
H -0.165 -1.239 -1.129
H 0.441 -0.542 1.826
H -2.098 -0.453 0.244
H -1.192 1.050 -1.482
H 1.522 1.197 -0.229

Transition state (Å), 59 kcal/mol above it:
N 2.021 -1.118 -0.317
C 1.143 -0.542 -1.095
C -0.041 -0.532 0.882
C -1.250 0.387 1.084
Cl -0.920 1.730 2.207
C -1.063 0.806 -0.409
Cl -1.492 2.450 -0.927
C 0.403 0.433 -0.302
H 1.471 -1.009 0.761
H 2.486 -1.952 -0.650
H 0.897 -0.901 -2.090
H -0.419 -1.463 0.433
H -2.210 -0.034 1.361
H -1.613 0.109 -1.036
H 1.012 1.243 0.096

Product (Å), at -17 kcal/mol:
N 1.573 -1.607 -1.116
C 1.308 -0.363 -1.183
C 0.097 -0.489 1.138
C -1.251 0.257 1.109
Cl -1.227 1.701 2.136
C -0.961 0.558 -0.374
Cl -1.470 2.079 -1.101
C 0.538 0.313 -0.103
H 0.688 -0.379 2.041
H 2.081 -1.907 -1.945
H 1.597 0.261 -2.032
H -0.023 -1.542 0.892
H -2.163 -0.283 1.334
H -1.372 -0.247 -0.980
H 1.006 1.257 0.179

Bond lengths, start to saddle to product (Å; atoms in order): N1–H9 1.01, 1.21, 3.50; C2–C3 1.50, 2.30, 2.62; C3–H9 3.30, 1.59, 1.08